Lowest calculated barriers found (gas phase, electronic energies; products apart; closed-shell steps only)

CC[C@@]1(O)C[C@@H]1[Si@H](C)O
→ CCC(=O)CC[SiH](C)O: barrier 254 ± 3 kJ/mol, ΔE -72 ± 3 kJ/mol
→ CCC(=O)[C@H](C)[Si@H](C)O: barrier 274 ± 3 kJ/mol, ΔE -86 ± 3 kJ/mol
→ CC/C(=C/[SiH](C)O)CO: barrier 308 ± 9 kJ/mol, ΔE -7 ± 3 kJ/mol
→ CCC1=C[C@@H]1[Si@H](C)O.O: barrier 354 ± 3 kJ/mol, ΔE +177 ± 3 kJ/mol  (loss of water)

---

O=C(O)CN=C=S
→ O=C1CN=C(S)O1: barrier 214 ± 2 kJ/mol, ΔE +21 ± 2 kJ/mol
→ O=C1CNC(=S)O1: barrier 233 ± 2 kJ/mol, ΔE -12 ± 2 kJ/mol
→ C=C(O)OSC#N: barrier 256 ± 2 kJ/mol, ΔE +210 ± 2 kJ/mol  ([3,3] sigmatropic shift)
→ OC1C=NC(=S)O1: barrier 288 ± 2 kJ/mol, ΔE +99 ± 2 kJ/mol
→ OC(O)=CN=C=S: barrier 295 ± 2 kJ/mol, ΔE +80 ± 2 kJ/mol  ([1,3] hydrogen shift)
→ C=NC=S.O=C=O: barrier 299 ± 2 kJ/mol, ΔE +56 ± 2 kJ/mol  (loss of carbon dioxide)
→ CN=C=S.O=C=O: barrier 326 ± 2 kJ/mol, ΔE -33 ± 2 kJ/mol  (loss of carbon dioxide)